Addition: 10 computed examples (gas phase, no zero-point energy; relative to separate molecules; from a machine-learned potential, ±0.8 kcal/mol)

reaction energy, barrier in kcal/mol
C1=CCC=C1.N=C=NCC1CC1 | N=C(/N=C/C1CC1)C1C=CCC1 | -22 | 37
Br.C#CC1=CC(=O)NC1=O | C#C[C@@H]1C(=O)NC(=O)[C@H]1Br | -13 | 46
OC#CC1CC1.OC1=CCSC1 | O=C=C(C1CC1)[C@@H]1CSC[C@H]1O | -51 | 23
CS(=O)(=O)CN=C=N.S | CS(=O)(=O)C/N=C(/N)S | -25 | 29
CP(C)C1=CC(=O)NC1=O.CS | CSC1(O)C=C(P(C)C)C(=O)N1 | 0 | 33
NC(=O)C1=CC(=O)NC1=O.[SiH4] | N/C(O[SiH3])=C1/CC(=O)NC1=O | -39 | 27
O=C1C=C([SiH3])C(=O)N1.c1ccoc1 | O=C1N=C(OC2C=COC2)C=C1[SiH3] | 19 | 47
CCC1=CC(=O)NC1=O.CNC | CCC1=CC(=O)NC1(O)N(C)C | -3 | 34
C#[N+][O-].COCCN=C=N | COCCN=C=N/C=N\O | -30 | 26
C=C=C(Cl)N=C.CC/C(S)=C\N | C=C(S/C(=C/N)CC)/C(Cl)=N/C | -47 | 37